Lowest calculated barriers found (gas phase, electronic energies; products apart; from a machine-learned potential)

reactant: OPC1(F)C=CSS1
product: F.[O-]/[PH+]=c1/ccss1
reaction energy: +15 ± 1 kcal/mol
barrier: 17 ± 1 kcal/mol

reactant: OPC1(F)C=CSS1
product: OPS/C(F)=C\C=S
reaction energy: +7 ± 1 kcal/mol
barrier: 51 ± 1 kcal/mol

reactant: OPC1(F)C=CSS1
product: FC1=CCSS1.O=P
reaction energy: +35 ± 1 kcal/mol
barrier: 54 ± 1 kcal/mol

reactant: OPC1(F)C=CSS1
product: OP1[C@@H]2CSS[C@@]21F
reaction energy: 0 ± 1 kcal/mol
barrier: 56 ± 1 kcal/mol

reactant: OPC1(F)C=CSS1
product: OPC(C=S)C(F)=S
reaction energy: +14 ± 1 kcal/mol
barrier: 58 ± 2 kcal/mol